Computed barriers and reaction energies (gas phase, electronic energies; products apart; closed-shell steps only; from a machine-learned potential, ±0.5 kcal/mol)

NC(/C=C\[NH2:1])=[O:2] → N/C(=C/C=[NH:1])[OH:2] ([1,5] hydrogen shift): broken N1-H3; formed O2-H3; barrier 13 kcal/mol, reaction energy 13 kcal/mol

O=C(/[CH:1]=C\[NH2:2])[NH2:3] → O=C([CH2:1]C=[NH:2])[NH2:3] (rearrangement): broken N2-H4, N3-H5; formed C1-H5, N3-H4; barrier 68 kcal/mol, reaction energy 7 kcal/mol

---

CC(C)/[CH:1]=C\[NH2:2] → CC(C)[CH2:1]C=[NH:2] ([1,3] hydrogen shift): broken N2-H3; formed C1-H3; barrier 70 kcal/mol, reaction energy -2 kcal/mol

C[CH:2](/C=C\[NH2:1])[CH3:3] → C/[CH:2]=C\C=[NH:1].[CH4:3] (loss of methane): broken N1-H4, C2-C3; formed C3-H4; barrier 72 kcal/mol, reaction energy 16 kcal/mol